Loss of ethanol: 6 computed examples (gas phase, electronic energies; products apart; closed-shell steps only; ±3 kJ/mol)

(reaction energy, barrier; kJ/mol)
CCOC(N)(CC=O)OC → CCO.COC(=N)CC=O: +44, 212
CCONCC(O)Br → CCO.N=CC(O)Br: -76, 254
CCOC(C)(C)C(O)O → C=C(C)C(O)O.CCO: +88, 287
CCOC1COCN=C1N → CCO.NC1=NCOC=C1: +43, 322
C=C(OCC)/C(=C\Cl)CN → C#C/C(=C\Cl)CN.CCO: +132, 333
C/C(Cl)=C(/O)CCO → CC(Cl)=C=O.CCO: +122, 423